Easiest reactions found, calculated (gas phase, no zero-point energy; reactants and products apart; machine-learned potential)

Start: C/N=c1\occ(O)s1.CCC1(Cl)NO1

| product | barrier (kcal/mol) | reaction energy (kcal/mol) |
|---|---|---|
| CC[C@@](O)(Cl)N[C@@H]1O/C(=N\C)SC1=O | 18.1 ± 2.2 | -84.8 ± 1.0 |
| CCC1(Cl)ON1/C(=N/C)O/C=C(/O)S | 40.7 ± 1.0 | +1.5 ± 1.0 |

Start: CCC(=O)C(C)C=N

| product | barrier (kcal/mol) | reaction energy (kcal/mol) |
|---|---|---|
| C/C=C1\O[C@@H](N)[C@@H]1C | 47.4 ± 0.6 | +14.8 ± 0.6 |
| CCC(=O)/C(C)=C\N | 58.8 ± 0.6 | -9.0 ± 0.6 |
| CC/C(O)=C(\C)C=N | 62.3 ± 0.6 | -1.8 ± 0.6 |
| CC=C=O.CCC=N | 86.9 ± 0.6 | +29.1 ± 0.6 |
| C[C@@H]1C(=O)CC[C@@H]1N | 88.3 ± 0.6 | -13.3 ± 0.6 |

Start: C/C(=N\O)NN.ClC12[CH-][S+]1O2

| product | barrier (kcal/mol) | reaction energy (kcal/mol) |
|---|---|---|
| C[C@@](N=O)(NN)[C@@]1(Cl)CSO1 | 35.9 ± 0.8 | -2.9 ± 0.8 |
| C[C@@](N=O)(NN)[C@]1(Cl)CSO1 | 36.6 ± 0.8 | -5.2 ± 0.8 |
| C[C@@](N=O)(NN)[C@H]1SO[C@@H]1Cl | 40.4 ± 0.8 | -4.2 ± 0.8 |
| C[C@@](N=O)(NN)[C@@H]1SO[C@H]1Cl | 42.5 ± 0.8 | -9.8 ± 0.8 |
| C=C(NN)N(O)[C@@H]1SO[C@H]1Cl | 47.6 ± 0.8 | -7.4 ± 0.8 |